Substituent effects on [R]CC(=O)Cl with vinyl alcohol (addition), calculated (gas phase, electronic energies; relative to separate molecules; lowest routes found)

R = mercapto: C=CO.O=C(Cl)CS → C=COC(O)(Cl)CS

| R | barrier (kcal/mol) | reaction energy (kcal/mol) |
|---|---|---|
| mercapto | 40.0 ± 0.6 | -4.9 ± 0.6 |
| fluoromethyl | 41.7 ± 0.7 | -3.1 ± 0.6 |
| 4-chlorophenyl | 41.0 ± 1.0 | -4.1 ± 1.0 |
| chloro | 40.8 ± 0.6 | -5.2 ± 0.6 |
| trifluoromethoxy | 38.5 ± 0.8 | -5.0 ± 0.8 |
| silyl | 41.9 ± 0.6 | -2.1 ± 0.6 |
| H | 42.8 ± 0.5 | -2.1 ± 0.5 |
| cyanomethyl | 41.9 ± 0.7 | -4.5 ± 0.7 |
| carbamoyl | 44.0 ± 0.7 | -5.0 ± 0.7 |
| methyl | 40.6 ± 0.6 | -3.3 ± 0.6 |